CCN=C=N with 8 partners: lowest calculated barriers found (gas phase, no zero-point energy; relative to separate molecules; ±2 kJ/mol)

barrier and reaction energy in kJ/mol
vinyl alcohol → CCNC(=N)CC=O   82   -132
hydrogen fluoride → CC/N=C(/N)F   103   -72
isoprene → C=C(C)C(C)N(C#N)CC   128   -93
methanethiol → CC/N=C(/N)SC   129   -91
ethanol → CCNC(=N)OCC   138   -111
pyrrole → CCN(C#N)C1C=CNC1   140   2
hydroxylamine → CCNC(=N)ON   141   -104
methyl vinyl ether → C/C=N/C(=N)CCOC   153   -86